Computed reactions and barriers (gas phase, electronic energies; products apart; from a machine-learned potential, ±0.7 kcal/mol)

C[C:1]1(F)[N:2]=[N:3][CH2:4][PH:5][C:6]1=C=O → C[C:1](F)=[C:6]=C=O.[CH2:4]=[PH:5].[N:2]#[N:3] (fragmentation): broken C1-N2, N3-C4, P5-C6; barrier 31 kcal/mol   reaction energy 0 kcal/mol

CC1(F)C(=[C:4]=O)[PH:3][CH2:2]N=[N:1]1 → CC1(F)C(=[PH:3])[C:4](=O)[N:1]1N=[CH2:2] ([3,3] sigmatropic shift): broken C2-P3; formed N1-C4; barrier 42 kcal/mol   reaction energy 1 kcal/mol

C[C:1]1([F:2])N=N[CH2:3]PC1=C=O → C[C:1]1=NN=[CH:3]PC1=C=O.[FH:2] (loss of hydrogen fluoride): broken C1-F2, C3-H4; formed F2-H4; barrier 43 kcal/mol   reaction energy 5 kcal/mol

CC1(F)N=NC[PH:1]C1=[C:2]=O → CC1(F)N=NC[P:1]=C1[CH:2]=O ([1,3] hydrogen shift): broken P1-H3; formed C2-H3; barrier 56 kcal/mol   reaction energy 2 kcal/mol